Isomers by computed energy, kcal/mol (electronic energies, gas phase; best shapes found; ±0.6 kcal/mol)

C=C1CCNC1(S)OC  0.0
C=NC1(OC)SC1(C)C  5.5
C=NC(S)(OC)C(=C)C  15.5
C=[NH+]C([S-])(OC)C(=C)C  32.5

CC[C@@H]1ON[C@H](O)[C@@H]1N  0.0
CC[C@H](ON)[C@@H](N)C=O  6.0
CCC(ON)/C(N)=C\O  12.3
CC[C@H](ON)[C@H]1N[C@@H]1O  27.4

CC(C)C(CS)C(N)=O  0.0
CC(C)C(CS)C(=N)O  12.8
CC(C)[C@]1([C@@H](N)O)CS1  20.6
CC(C)/C(CS)=C(/N)O  22.3
CC(C)/C(CS)=C(/[NH3+])[O-]  43.2

[SiH3]N[C@H]1NCC[C@@H]1Br  0.0
[SiH3]/N=C/NCCCBr  1.7
[SiH3]N/C=N\CCCBr  5.2
NCCC(Br)/C=N/[SiH3]  11.2